Easiest reactions found, calculated (gas phase, electronic energies; reactants and products apart; closed-shell steps only; machine-learned potential)

Reactant: CPC(C)C1=NN1
Product: CC1C(=N)NP1C
Barrier: 83 ± 2 kJ/mol
Reaction energy: -254 ± 2 kJ/mol

Reactant: CPC(C)C1=NN1
Product: CPC(C)N=C=N
Barrier: 139 ± 9 kJ/mol
Reaction energy: -185 ± 2 kJ/mol

Reactant: CPC(C)C1=NN1
Product: CPC(C)C#[N+][NH-]
Barrier: 212 ± 9 kJ/mol
Reaction energy: -1 ± 2 kJ/mol


Reactant: C[C@@H]1CC[C@H]2[C@@H](O)[C@@]12C
Product: C[C@@H]1CCC[C@@]1(C)C=O
Barrier: 288 ± 2 kJ/mol
Reaction energy: -76 ± 2 kJ/mol

Reactant: C[C@@H]1CC[C@H]2[C@@H](O)[C@@]12C
Product: C[C@@H]1[C@H](C)CC[C@H]1C=O
Barrier: 291 ± 2 kJ/mol
Reaction energy: -69 ± 2 kJ/mol

Reactant: C[C@@H]1CC[C@H]2[C@@H](O)[C@@]12C
Product: C=C1[C@@H](CCCC)[C@H]1O
Barrier: 496 ± 2 kJ/mol
Reaction energy: 127 ± 2 kJ/mol


Reactant: CC1CC(O)=CC(=O)C1=O
Product: CC1CC(=O)CC(=O)C1=O
Barrier: 255 ± 2 kJ/mol
Reaction energy: 2 ± 2 kJ/mol

Reactant: CC1CC(O)=CC(=O)C1=O
Product: CC1CC(O)=C=C(O)C1=O
Barrier: 302 ± 2 kJ/mol
Reaction energy: 162 ± 2 kJ/mol

Reactant: CC1CC(O)=CC(=O)C1=O
Product: C[C@@H]1CC(=O)[C@H]2C(=O)[C@]21O
Barrier: 313 ± 2 kJ/mol
Reaction energy: 128 ± 2 kJ/mol

Reactant: CC1CC(O)=CC(=O)C1=O
Product: CC(C)C(=O)C(=O)C=C=O
Barrier: 380 ± 2 kJ/mol
Reaction energy: 32 ± 2 kJ/mol


Reactant: C#CC1CC1=C.CC1C=NC1
Product: C#C[C@@H]1C[C@@]1(C)[C@@H]1N=C[C@@H]1C
Barrier: 121 ± 3 kJ/mol
Reaction energy: -174 ± 3 kJ/mol

Reactant: C#CC1CC1=C.CC1C=NC1
Product: C=C1C[C@@H]1/C=C/[C@H]1N=C[C@H]1C
Barrier: 146 ± 3 kJ/mol
Reaction energy: -168 ± 3 kJ/mol

Reactant: C#CC1CC1=C.CC1C=NC1
Product: C#CC1=C(C[C@@H]2NC[C@@H]2C)C1
Barrier: 146 ± 3 kJ/mol
Reaction energy: -52 ± 3 kJ/mol

Reactant: C#CC1CC1=C.CC1C=NC1
Product: C=C1C[C@@H]1C(=C)[C@@H]1N=C[C@@H]1C
Barrier: 149 ± 3 kJ/mol
Reaction energy: -170 ± 3 kJ/mol

Reactant: C#CC1CC1=C.CC1C=NC1
Product: C=C1C[C@@H]1C(=C)[C@H]1N=C[C@H]1C
Barrier: 150 ± 3 kJ/mol
Reaction energy: -169 ± 3 kJ/mol


Reactant: C=CC(F)C=S.C=NC1NN1
Product: C=CC(F)CSCN=C1NN1
Barrier: 110 ± 3 kJ/mol
Reaction energy: -88 ± 3 kJ/mol


Reactant: CC/C=C(\F)[C@@H](C)[C@@H](C)S
Product: C/C=C(\F)CCC.CC=S
Barrier: 166 ± 3 kJ/mol
Reaction energy: 90 ± 3 kJ/mol

Reactant: CC/C=C(\F)[C@@H](C)[C@@H](C)S
Product: CCC[C@@]1(F)S[C@H](C)[C@@H]1C
Barrier: 236 ± 9 kJ/mol
Reaction energy: -31 ± 3 kJ/mol

Reactant: CC/C=C(\F)[C@@H](C)[C@@H](C)S
Product: CC[C@@H]1S[C@H](C)[C@H](C)[C@H]1F
Barrier: 248 ± 9 kJ/mol
Reaction energy: -77 ± 3 kJ/mol

Reactant: CC/C=C(\F)[C@@H](C)[C@@H](C)S
Product: CC[C@H]1[C@H](F)[C@@H](C)[C@]1(C)S
Barrier: 332 ± 9 kJ/mol
Reaction energy: 2 ± 3 kJ/mol


Reactant: C=N/C=C(\C)SC(=C)C
Product: C=C(C)SC(=C)/C=N\C
Barrier: 162 ± 3 kJ/mol
Reaction energy: 27 ± 3 kJ/mol

Reactant: C=N/C=C(\C)SC(=C)C
Product: C=C(C)SC1(C)C=NC1
Barrier: 184 ± 3 kJ/mol
Reaction energy: 37 ± 3 kJ/mol

Reactant: C=N/C=C(\C)SC(=C)C
Product: C#CC.C=NCC(C)=S
Barrier: 262 ± 3 kJ/mol
Reaction energy: 160 ± 3 kJ/mol

Reactant: C=N/C=C(\C)SC(=C)C
Product: C=C=C.C=NCC(C)=S
Barrier: 268 ± 3 kJ/mol
Reaction energy: 166 ± 3 kJ/mol

Reactant: C=N/C=C(\C)SC(=C)C
Product: C=C(C)C/N=C\C(C)=S
Barrier: 311 ± 9 kJ/mol
Reaction energy: 12 ± 3 kJ/mol

Reactant: C=N/C=C(\C)SC(=C)C
Product: C=C(C)C/N=C/C(C)=S
Barrier: 329 ± 3 kJ/mol
Reaction energy: -20 ± 3 kJ/mol


Reactant: O=C=C/C(O)=N/C=O
Product: O=C=CC(=O)/N=C\O
Barrier: 8 ± 2 kJ/mol
Reaction energy: -9 ± 2 kJ/mol

Reactant: O=C=C/C(O)=N/C=O
Product: O=CN1C(=O)C=C1O
Barrier: 56 ± 2 kJ/mol
Reaction energy: 51 ± 2 kJ/mol

Reactant: O=C=C/C(O)=N/C=O
Product: C#CO.O=C=NC=O
Barrier: 307 ± 2 kJ/mol
Reaction energy: 210 ± 2 kJ/mol